Easiest reactions found, calculated (gas phase, electronic energies; reactants and products apart; closed-shell steps only; machine-learned potential)

From CC(=O)C1CSCCO1

| product | barrier (kJ/mol) | reaction energy (kJ/mol) | kind |
|---|---|---|---|
| C/C(O)=C/CSCC=O | 253 ± 3 | 25 ± 3 |  |
| C=C(O)C1CSCCO1 | 295 ± 3 | 22 ± 3 | [1,3] hydrogen shift |
| C=C(OCCS)C(C)=O | 302 ± 3 | 45 ± 3 |  |
| C=CSCC(O)C(C)=O | 303 ± 3 | 25 ± 3 |  |
| C=COC(CS)C(C)=O | 310 ± 9 | 56 ± 3 |  |
| CC(=O)/C=C/SCCO | 313 ± 3 | 15 ± 3 |  |
| C1CSCCO1.C=C=O | 373 ± 3 | 101 ± 3 | loss of ketene |

From Nc1ccc(-c2ccon2)cc1

| product | barrier (kJ/mol) | reaction energy (kJ/mol) | kind |
|---|---|---|---|
| N=C1C=CC(c2ccon2)=CC1 | 337 ± 4 | 114 ± 4 | hydrogen shift |

From CNO/C(=C/ON)CO

| product | barrier (kJ/mol) | reaction energy (kJ/mol) | kind |
|---|---|---|---|
| C=N.NOCC(=O)CO | 100 ± 3 | -126 ± 3 |  |

From O=CC/C([O-])=N/COC(F)(F)F

| product | barrier (kJ/mol) | reaction energy (kJ/mol) | kind |
|---|---|---|---|
| [O-]/C(C[C]O)=N\COC(F)(F)F | 363 ± 4 | 240 ± 4 | [1,2] hydrogen shift |
| O=C1CC(OC(F)(F)F)N1C[O-] | 363 ± 4 | 99 ± 4 |  |

From Oc1ccon1

| product | barrier (kJ/mol) | reaction energy (kJ/mol) | kind |
|---|---|---|---|
| O=c1cco[nH]1 | 227 ± 2 | 20 ± 2 | [1,3] hydrogen shift |
| O=CC1N=C1O | 246 ± 9 | 66 ± 2 | [1,3] shift of a group |
| O=CC=C=NO | 349 ± 2 | 164 ± 2 |  |
| OC1=C=CON1 | 451 ± 2 | 226 ± 2 |  |

From C/C=C/C(C)(S)CO

| product | barrier (kJ/mol) | reaction energy (kJ/mol) | kind |
|---|---|---|---|
| C=O.CC/C=C(\C)S | 200 ± 2 | 90 ± 2 | loss of formaldehyde |
| C[C@@H]1C[C@](C)(S)CO1 | 305 ± 2 | -39 ± 2 |  |
| C/C=C/C(C)=S.CO | 351 ± 2 | 79 ± 2 | loss of methanol |

From CC/C=C1\CC1OCC

| product | barrier (kJ/mol) | reaction energy (kJ/mol) | kind |
|---|---|---|---|
| C/C=C/C(C)=C\OCC | 210 ± 9 | -111 ± 2 |  |
| C/C=C\C(C)=C/OCC | 216 ± 9 | -94 ± 2 |  |
| CC/C=C(/CC)CC=O | 333 ± 9 | -155 ± 2 |  |

From C=NCN=C=O.C[SiH2]C(C)P

| product | barrier (kJ/mol) | reaction energy (kJ/mol) | kind |
|---|---|---|---|
| C=NC/N=C/O[Si@@H](C)[C@@H](C)P | 152 ± 3 | -137 ± 3 | addition |
| C=NC/N=C/OPC(C)[SiH2]C | 262 ± 3 | -32 ± 3 | addition |
| C=NC/N=C(/C)O[SiH2]C(C)P | 269 ± 3 | -95 ± 3 |  |
| C=NCN(C=O)PC(C)[SiH2]C | 284 ± 3 | -87 ± 3 | addition |
| C=NC/N=C\OPC(C)[SiH2]C | 285 ± 9 | -30 ± 3 | addition |